[1,3] hydrogen shift, calculated (electronic energies, gas phase; closed-shell steps only; machine-learned potential)

barrier in kcal/mol
- C=C=C(/C=C(\S)NO)C(N)[SiH3] → C=C=C(/C=C(\[S-])[NH2+]O)C(N)[SiH3]: 34.0 ± 0.8
- CCC(C)(S)NS → CCC(C)([S-])[NH2+]S: 34.1 ± 0.5
- CN/C(OC)=C(\Cl)OC → C/N=C(\OC)C(Cl)OC: 45.5 ± 0.6
- C=CC(C)([O-])OO → C=[C-]C(C)(O)OO: 48.4 ± 0.3
- C[C@H]1O[C@@H]1C/N=C/N → C[C@H]1O[C@@H]1CNC=N: 48.5 ± 0.6
- C=C=C(NN)C(C)(F)S → C=C/C(=N/N)C(C)(F)S: 51.2 ± 0.6
- C=NN(C)ONCON → C=N[NH+](C)O[N-]CON: 51.6 ± 0.6
- NC(=O)C(=O)C(F)S → N=C(O)C(=O)C(F)S: 53.8 ± 0.6
- C/N=C/C(Cl)C#N → CN/C=C(/Cl)C#N: 55.6 ± 0.5
- C#CC(N=O)SN → C#C/C(=N/O)SN: 55.9 ± 0.5
- O=C(CO)/N=C\O/C=C/S → O=C(CO)/N=C\OCC=S: 57.9 ± 0.7
- COCP/C=C/O → COC/P=C/CO: 58.0 ± 0.6
- C[SiH2]CC=O → C[SiH2]/C=C\O: 62.3 ± 0.4
- N/C=C1/CCC1F → N=C[C@H]1CC[C@H]1F: 66.0 ± 0.5
- C=C(N)C(N)CCC → CCCC(N)C(C)=N: 66.3 ± 0.6
- C=C(N)C(=O)NCC → CCNC(=O)C(C)=N: 66.4 ± 0.6
- C=CC(C)(F)/N=N/C → C=CC(C)(F)NN=C: 66.7 ± 0.6
- CCC(C)=C=CC#N → C=C(/C=C\C#N)CC: 66.8 ± 0.6
- O=S(=O)(Cl)CF → O=S(O)(Cl)=CF: 68.6 ± 0.4
- C=CC(C)(N)CSC → C=[C-]C(C)([NH3+])CSC: 70.3 ± 0.6
- CC1=NCCC1(N)O → C=C1NCCC1(N)O: 71.6 ± 0.6
- CC/C(=N\N)NC → C/C=C(\[N-]N)[NH2+]C: 72.5 ± 0.5
- COOC(C)=O → C=C(O)OOC: 73.6 ± 0.3
- C=CC(/C=C(/C)N)CBr → C=CC(/C=C(/[CH2-])[NH3+])CBr: 78.2 ± 0.6
- C[BH2-][OH+]CC(N)=O → C[BH2-][OH+]/C=C(/[NH3+])[O-]: 79.7 ± 0.5